Computed reactions, easiest found (gas phase, no zero-point energy; reactants and products apart)

Reactions of O=C(F)CCO.Oc1ccccc1

| product | barrier (kJ/mol) | reaction energy (kJ/mol) | kind |
|---|---|---|---|
| O=C1C=CC=C[C@@H]1[C@@](O)(F)CCO | 121 ± 4 | 43 ± 4 | addition |
| O=C1C=CC=C[C@@H]1[C@](O)(F)CCO | 148 ± 4 | 50 ± 4 | addition |
| OC/C=C(\F)OC1C=CC=C(O)C1 | 266 ± 4 | 183 ± 4 | addition |
| O=C(F)[C@@H](CO)[C@H]1C=C[C@H](O)C=C1 | 314 ± 4 | 80 ± 4 | addition |
| CCO.O=C(F)Oc1ccccc1 | 363 ± 4 | 19 ± 4 |  |

Reactions of CC(=O)O.O=C(F)CCCO

| product | barrier (kJ/mol) | reaction energy (kJ/mol) | kind |
|---|---|---|---|
| CC(=O)OC(O)(F)CCCO | 53 ± 3 | -14 ± 3 | addition |
| C=C(O)OC(O)(F)CCCO | 181 ± 3 | 101 ± 3 | addition |
| CC(=O)OCCCC(=O)F.O | 197 ± 3 | -11 ± 3 |  |
| CC(=O)OC(=O)F.CCCO | 380 ± 3 | 59 ± 3 |  |

Reactions of CBC1(CC)CO1

| product | barrier (kJ/mol) | reaction energy (kJ/mol) | kind |
|---|---|---|---|
| CBCC(=O)CC | 153 ± 2 | -117 ± 2 |  |
| C/B=C/CC.C=O | 225 ± 2 | 105 ± 2 | loss of formaldehyde |
| CBC(C=O)CC | 231 ± 9 | -80 ± 2 |  |
| CB/C(=C\C)CO | 248 ± 2 | -49 ± 2 |  |
| C=O.CB=CCC | 279 ± 2 | 105 ± 2 | loss of formaldehyde |
| CBC1(CO)CC1 | 287 ± 2 | -25 ± 2 |  |

Reactions of B.O=C(F)CC(F)(F)F

| product | barrier (kJ/mol) | reaction energy (kJ/mol) | kind |
|---|---|---|---|
| BF.O=CCC(F)(F)F | 48 ± 3 | -153 ± 3 |  |
| BF.O=C(F)CC(F)F | 224 ± 3 | -184 ± 3 |  |
| BF.O=C(F)C=C(F)F.[H][H] | 276 ± 3 | -13 ± 3 | loss of hydrogen |

Reactions of CN.O=C(F)CCCO

| product | barrier (kJ/mol) | reaction energy (kJ/mol) | kind |
|---|---|---|---|
| CNC(O)(F)CCCO | 124 ± 3 | -28 ± 3 | addition |
| F.NCC(=O)CCCO | 290 ± 3 | 3 ± 3 |  |
| CCCO.CNC(=O)F | 298 ± 3 | -39 ± 3 |  |

Reactions of N[Si@@H](Br)[C@@H]1CCCC1=C=O

| product | barrier (kJ/mol) | reaction energy (kJ/mol) | kind |
|---|---|---|---|
| N[Si@@]1(Br)[C@@H]2CCC[C@@]21C=O | 145 ± 3 | 35 ± 3 |  |
| N[Si@]1(Br)C(=O)[C@H]2CCC[C@H]21 | 230 ± 3 | -23 ± 3 |  |
| N=[SiH]Br.O=CC1=CCCC1 | 262 ± 3 | 201 ± 3 |  |
| N[Si]1(Br)CCCCC1=C=O | 316 ± 3 | -87 ± 3 |  |
| N/[Si](Br)=C/CCCC#CO | 367 ± 3 | 288 ± 3 |  |